Calculated reactions, lowest barriers found (gas phase, electronic energies; products apart; closed-shell steps only; ±0.6 kcal/mol)

CCC(C#N)ONC

| product | barrier (kcal/mol) | reaction energy (kcal/mol) |
|---|---|---|
| CCC=C=N.CN=O | 52.4 | 43.2 |
| CC[C-](C#N)O[NH2+]C | 56.7 | 56.2 |
| C=N.CCC(O)C#N | 59.8 | -16.0 |
| C/C=C\C#N.CNO | 75.0 | 13.5 |
| C=C.CNOC=C=N | 76.5 | 60.7 |